[R]C(=C)C with formic acid (addition): calculated barriers against R (gas phase, electronic energies; relative to separate molecules; lowest routes found; ±0.5 kcal/mol)

R = cyanomethyl: C=C(C)CC#N.O=CO → C=C(CC#N)CC(O)O

barrier, kcal/mol
C=C(C)S.O=CO → C=C(S)CC(O)O: 38
C=C(C)CN.O=CO → C=C(CN)CC(O)O: 38
C=C(C)COC.O=CO → C=C(COC)CC(O)O: 39
C=C(C)CC#N.O=CO → C=C(CC#N)CC(O)O: 40
C=CC.O=CO → C=CCC(O)O: 40
C#CCC(=C)C.O=CO → C#CCC(=C)CC(O)O: 41
C=C(C)C(F)(F)F.O=CO → C=C(CC(O)O)C(F)(F)F: 43